[1,3] shift of a group: 6 computed examples (gas phase, no zero-point energy; closed-shell steps only)

barrier, reaction energy in kJ/mol
OCC1=C(F)OCC1 | O=C(F)C1(CO)CC1 | 205 ± 9 | -51 ± 2
C/C(CO)=C(\N)C(O)Cl | C=C(C)[C@](N)(O)[C@H](O)Cl | 243 ± 3 | -28 ± 3
CC(O)(C#CNS)O[SiH2]S | CC(O)(O[SiH2]S)C(S)=C=N | 214 ± 9 | -111 ± 3
ClC1=CC=C=N1 | [C-]#[N+]C1(Cl)C=C1 | 182 ± 9 | -42 ± 9
O=C=C(F)NCl | N=C(F)C(=O)Cl | 69 ± 2 | -231 ± 2
CC(C)/C(N)=N/O | C/C=C(\N)N(C)O | 398 ± 2 | 103 ± 2